Easiest calculated reactions found for CC(=N)C(=O)O, by partner (electronic energies, gas phase; reactants and products apart; closed-shell steps only; ±0.03 eV)

barrier and reaction energy in eV
silane → C[C@@]1(N[SiH3])O[C@H]1O   1.34   -0.09
methylenetrimethylphosphorane → C/C(=N/P(C)(C)(C)C)C(=O)O   0.57   -0.22
pyrrole → CC(=N)C(=O)OC1CC=CN1   1.25   0.26
dimethylamine → CC(=N)C(O)(O)N(C)C   1.33   -0.02
formic acid → CC(N)(OC=O)C(=O)O   0.41   -0.52
methyl vinyl ether → COC(C)OC(=O)C(C)=N   1.13   -0.88
N,N-dimethylvinylamine → CC(=N)C(=O)OCCN(C)C   2.04   -0.42
trimethylphosphine → CC(NCP(C)C)=C(O)O   3.23   0.59
imidazole → CC(=N)C(=O)n1ccnc1.O   2.43   0.27